Loss of ammonia, calculated (gas phase, electronic energies; products apart; closed-shell steps only)

barrier, reaction energy in kJ/mol
CC(PCC(N)(N)O)=C(N)N → CC(PCC(=N)O)=C(N)N.N: 222 ± 3, 32 ± 3
C#CN(CC)CCCCN → C#CN(CC)CCC=C.N: 311 ± 3, 62 ± 3
C[C@H]1[C@@H](N)NN1C → CC1C=NN1C.N: 252 ± 2, 50 ± 2
CC(N)CC(C)(C)O → C/C=C\C(C)(C)O.N: 301 ± 2, 72 ± 2
C=CC(CN)ONC → C=CC(=C)ONC.N: 297 ± 2, 36 ± 2
CC(C)/C(=C/O)CN → C=C(C=O)C(C)C.N: 125 ± 2, 27 ± 2
C/C(C=S)=C(/Cl)CN → C=C(Cl)C(=C)C=S.N: 292 ± 9, 78 ± 2
CC(N)NCN → C/C=N\CN.N: 232 ± 2, 53 ± 2
CC(N)CC(C)(C)O → C=CCC(C)(C)O.N: 309 ± 2, 63 ± 2
CC(C)(O)OCSN → CC(C)(O)OC=S.N: 238 ± 2, -10 ± 2
NC1CCCCS1 → C1=CSCCC1.N: 330 ± 2, 64 ± 2
CC#CNC(N)(O)C(=N)Cl → CC#CNC(=O)C(=N)Cl.N: 161 ± 3, -2 ± 3